Isomers, calculated energies in kcal/mol (gas phase, electronic energies; best shapes found; ±0.7 kcal/mol)

FC1OCCSS1 < FC1CCSSO1 < FOC1CCSS1
0.0, 1.4, 70.1

---

CCS[C@@H]1C=C(CN)C[C@@H]1C < CC/C=C(\C=C\SCC)CN < C=CC/C(=C\CSCC)CN
0.0, 14.3, 20.3

---

CC(=O)C1=C(O)CNC=N1 < CC(=O)C1=NC=NCC1O < CC(=O)[C@@H]1N=CN=C[C@@H]1O < CC(=O)[C@@]12N=CN[C@@H]1[C@@H]2O < CC(=O)/C=N/C=N\CC=O < C=N/C=N\C(=C/O)C(C)=O < C[C@@]1(O)O[C@H]2CN=CN=C21 < CC(O)=C=N/C=N\CC=O
0.0, 18.0, 23.3, 24.9, 33.0, 34.0, 39.9, 57.6

---

C=CCSC/C=C/C(C)=O < C=CCC(C=S)CC(C)=O < C=CCS/C=C/CC(C)=O < C=CCS[C@@H]1C=C[C@@H](C)O1 < C=CCS/C=C/CC(=C)O
0.0, 0.5, 2.0, 5.8, 14.0

---

C=N[C@H](C)[C@](CO)(N=C)NC < C=N[C@@]1(NC)CON(C)[C@@H]1C < C=CN(C)OC/C(=N/C)NC
0.0, 26.4, 33.8

---

C=CN(C)C(C)=S < C=NC1(C)CCS1 < C/N=C(/C)C1CS1 < CN1[C@@H]2CS[C@@]21C < CC1=[N+](C)[CH-]CS1 < C=C1C(CS)N1C
0.0, 8.0, 8.7, 25.7, 31.1, 35.4

---

CCC(C)[Si](C)(C)O < CC[Si](C)(O)C(C)C < CC[Si](C)(C)C(C)O
0.0, 2.2, 38.0

---

C[C@@]1(Cl)C[C@@H](N)C(=O)N1 < C[C@@]1(Cl)C[C@@H](N)C(O)=N1 < CC1(Cl)CC(N)=C(O)N1 < C[C@@]1(Cl)C[C@H]2N[C@@]2(O)N1
0.0, 13.2, 26.6, 38.6

---

C=C1BCCCC1Br < C=CC1(Br)BCCC1 < BCCCC(Br)=C=C
0.0, 9.1, 47.0

---

C=CC(CO)S/C=C/C(N)=O < C=CC(CO)S/C=C/C(=N)O < C=CC(CO)SC=C=C(N)O
0.0, 13.8, 38.8